Calculated reactions, lowest barriers found (gas phase, electronic energies; relative to separate molecules; products apart, ions in contact; closed-shell steps only)

Reactions of NC1PCCC=C1Cl
→ ClC1=CCCP=C1.N: barrier 197 ± 2 kJ/mol, ΔE = 40 ± 2 kJ/mol  (loss of ammonia)
→ Cl.N=CC1=CCCP1: barrier 247 ± 2 kJ/mol, ΔE = 44 ± 2 kJ/mol  (loss of hydrogen chloride)
→ C=C/C=C(/Cl)C(N)P: barrier 291 ± 2 kJ/mol, ΔE = 92 ± 2 kJ/mol
→ N=C/C(Cl)=C\CCP: barrier 326 ± 2 kJ/mol, ΔE = 76 ± 2 kJ/mol
→ Cl[C@@]12CCCP[C@@H]1N2: barrier 342 ± 2 kJ/mol, ΔE = 42 ± 2 kJ/mol


Reactions of CCNCCS.S=C/N=C\Br
→ CCNCCSC(Br)/N=C\S: barrier 42 ± 3 kJ/mol, ΔE = -72 ± 3 kJ/mol  (addition)
→ CC(NCCS)S/C=N\CBr: barrier 98 ± 3 kJ/mol, ΔE = -84 ± 3 kJ/mol  (addition)
→ CCN(CCS)SC/N=C\Br: barrier 167 ± 3 kJ/mol, ΔE = -40 ± 3 kJ/mol  (addition)
→ CCN[C@@H](CS)[C@H](Br)/N=C\S: barrier 187 ± 3 kJ/mol, ΔE = -84 ± 3 kJ/mol  (addition)
→ CCNC[C@@H](S)[C@H](S)/N=C\Br: barrier 243 ± 3 kJ/mol, ΔE = -86 ± 3 kJ/mol  (addition)


Reactions of CN1COCCC1S
→ C[NH+]1COCCC1[S-]: barrier 122 ± 2 kJ/mol, ΔE = 70 ± 2 kJ/mol  ([1,3] hydrogen shift)
→ CCOCN(C)C=S: barrier 320 ± 2 kJ/mol, ΔE = -1 ± 2 kJ/mol
→ C=CC(S)N(C)CO: barrier 339 ± 2 kJ/mol, ΔE = 52 ± 2 kJ/mol
→ C=NC(S)CCOC: barrier 403 ± 2 kJ/mol, ΔE = 66 ± 2 kJ/mol
→ OCN1CCCC1S: barrier 448 ± 9 kJ/mol, ΔE = -31 ± 2 kJ/mol


Reactions of CC1(Cl)CCOC=C1O
→ OC1=COCCC1CCl: barrier 258 ± 3 kJ/mol, ΔE = 19 ± 3 kJ/mol
→ CC1(Cl)CCOCC1=O: barrier 275 ± 3 kJ/mol, ΔE = -27 ± 3 kJ/mol  ([1,3] hydrogen shift)
→ C=C[C@@](C)(Cl)[C@H](O)C=O: barrier 302 ± 3 kJ/mol, ΔE = 24 ± 3 kJ/mol
→ C=C[C@@](C)(Cl)[C@@H](O)C=O: barrier 315 ± 3 kJ/mol, ΔE = 27 ± 3 kJ/mol
→ CC1=CC[OH+]C=C1O.[Cl-]: barrier 319 ± 3 kJ/mol, ΔE = 250 ± 3 kJ/mol  (loss of chloride)
→ C=CC(C)(Cl)/C(O)=C\O: barrier 340 ± 3 kJ/mol, ΔE = 77 ± 3 kJ/mol


Reactions of C[C@@H]1PC(=O)[C@]1(C)OO
→ C/C=C(/C)OO.O=C=P: barrier 170 ± 3 kJ/mol, ΔE = 73 ± 3 kJ/mol  (retro-[2+2] cycloaddition)


Reactions of CNC(Cl)C(=S)OC
→ C/N=C\C(=S)OC.Cl: barrier 121 ± 3 kJ/mol, ΔE = 83 ± 2 kJ/mol  (loss of hydrogen chloride)
→ C/N=C/C(=S)OC.Cl: barrier 128 ± 2 kJ/mol, ΔE = 66 ± 2 kJ/mol  (loss of hydrogen chloride)
→ CNC(Cl)C(=O)SC: barrier 240 ± 2 kJ/mol, ΔE = -55 ± 2 kJ/mol  ([1,3] shift of a group)
→ C=N.CO/C(S)=C/Cl: barrier 287 ± 2 kJ/mol, ΔE = 161 ± 2 kJ/mol
→ CN/C(Cl)=C(/S)OC: barrier 294 ± 2 kJ/mol, ΔE = 84 ± 2 kJ/mol  ([1,3] hydrogen shift)
→ CN1C(=S)C1Cl.CO: barrier 320 ± 2 kJ/mol, ΔE = 190 ± 2 kJ/mol  (loss of methanol)
→ CNC(Cl)=C=S.CO: barrier 351 ± 2 kJ/mol, ΔE = 186 ± 2 kJ/mol  (loss of methanol)


Reactions of C=C(C)CN(C)CS
→ C=C(C)C[NH+](C)C[S-]: barrier 124 ± 2 kJ/mol, ΔE = 81 ± 2 kJ/mol  ([1,3] hydrogen shift)
→ CN1CSC(C)(C)C1: barrier 225 ± 2 kJ/mol, ΔE = -71 ± 2 kJ/mol
→ C=C(C)C[NH+](C)[CH-]S: barrier 323 ± 2 kJ/mol, ΔE = 218 ± 2 kJ/mol  ([1,2] hydrogen shift)
→ CC1CCN(CS)C1: barrier 333 ± 9 kJ/mol, ΔE = -65 ± 2 kJ/mol


Reactions of CC#CC1CO1.CC(=N)/N=C/O
→ C/C=C(\C1CO1)N(C=O)C(C)=N: barrier 138 ± 4 kJ/mol, ΔE = -170 ± 4 kJ/mol  (addition)
→ CC#C[C@@]1([C@H](O)/N=C(/C)N)CO1: barrier 146 ± 4 kJ/mol, ΔE = -89 ± 4 kJ/mol  (addition)
→ C=C=C([C@@H]1CO1)[C@](C)(N)/N=C/O: barrier 147 ± 4 kJ/mol, ΔE = -52 ± 4 kJ/mol  (addition)
→ CC#C[C@@H]1O[C@@H]1N/C(C)=N\CO: barrier 263 ± 4 kJ/mol, ΔE = -30 ± 4 kJ/mol  (addition)


Reactions of CP/C=C(/C)S.C[C@@H]1C=N[C@H]1F
→ C/P=C/[C@](C)(S)N1C[C@@H](C)[C@@H]1F: barrier 112 ± 4 kJ/mol, ΔE = -93 ± 4 kJ/mol  (addition)


Reactions of C=CN(C)C(C)(C)S
→ C/C=[N+](/C)C(C)(C)[S-]: barrier 109 ± 2 kJ/mol, ΔE = 83 ± 2 kJ/mol  ([1,5] hydrogen shift)
→ C=C[NH+](C)C(C)(C)[S-]: barrier 140 ± 2 kJ/mol, ΔE = 96 ± 2 kJ/mol  ([1,3] hydrogen shift)
→ C/C=[N+](\C)C(C)(C)[S-]: barrier 155 ± 2 kJ/mol, ΔE = 67 ± 2 kJ/mol  ([1,5] hydrogen shift)
→ C/C=N\C.C=C(C)S: barrier 243 ± 2 kJ/mol, ΔE = 74 ± 2 kJ/mol
→ CN1CCSC1(C)C: barrier 277 ± 9 kJ/mol, ΔE = -64 ± 2 kJ/mol


Reactions of C/N=C(/NC)C(C)C=N
→ C/C=C/N.CN=C=NC: barrier 190 ± 3 kJ/mol, ΔE = 104 ± 3 kJ/mol
→ C/N=C1/[C@@H](C)[C@H](N)N1C: barrier 231 ± 3 kJ/mol, ΔE = 21 ± 3 kJ/mol
→ C/N=C([NH2+]C)\C(C)=C\[NH-]: barrier 272 ± 3 kJ/mol, ΔE = 161 ± 3 kJ/mol  ([1,3] hydrogen shift)
→ C.C=N/C(=C/C=N)NC: barrier 329 ± 3 kJ/mol, ΔE = 65 ± 3 kJ/mol  (loss of methane)
→ CCC=N.CN=C=NC: barrier 335 ± 3 kJ/mol, ΔE = 95 ± 3 kJ/mol


Reactions of CNCP(C)CBr
→ C=NC.CPCBr: barrier 281 ± 9 kJ/mol, ΔE = 98 ± 2 kJ/mol
→ CBr.CN/C=P/C: barrier 334 ± 9 kJ/mol, ΔE = 94 ± 2 kJ/mol  (loss of bromomethane)
→ C=PCBr.CNC: barrier 454 ± 2 kJ/mol, ΔE = 136 ± 2 kJ/mol  (loss of dimethylamine)